Easiest reactions found, calculated (gas phase, no zero-point energy; reactants and products apart; closed-shell steps only; machine-learned potential)

Start: C=C1[C@@H](N)[C@@H](F)N1C

| product | barrier (kcal/mol) | reaction energy (kcal/mol) | kind |
|---|---|---|---|
| C=C(F)C(N)/C=N/C | 59.1 ± 0.6 | -0.4 ± 0.6 |  |
| F.[CH]N(C)C(=C)C=N | 59.6 ± 0.6 | +48.7 ± 0.6 | loss of hydrogen fluoride |
| C=CN(C)C(F)C=N | 76.6 ± 2.1 | -2.0 ± 0.6 |  |


Start: C=CCCN=C=O.[N-]=[N+]=N

| product | barrier (kcal/mol) | reaction energy (kcal/mol) | kind |
|---|---|---|---|
| O=C=NCCC1CN=NN1 | 22.1 ± 0.7 | -24.1 ± 0.7 | [3+2] cycloaddition |
| O=C=NCCC1CNN=N1 | 22.1 ± 0.7 | -23.3 ± 0.7 | [3+2] cycloaddition |
| [N-]=[N+]=NCCCCN=C=O | 28.1 ± 0.7 | -18.1 ± 0.7 | addition |
| C=CCCn1nn[nH]c1=O | 30.8 ± 0.7 | -23.8 ± 0.7 | [3+2] cycloaddition |
| C=CCC/N=C(/O)N=[N+]=[N-] | 37.8 ± 0.7 | -2.4 ± 0.7 | addition |
| C=CC=C.N#CO.[N-]=[N+]=N | 71.1 ± 0.7 | +39.2 ± 0.7 | loss of butadiene |
| C=CN(CCN=C=O)N=N | 78.2 ± 0.7 | -6.2 ± 0.7 |  |
| C=CCN(CN=C=O)N=N | 83.0 ± 2.1 | -2.9 ± 0.7 |  |


Start: C=P.CN(C)CN=C=O

| product | barrier (kcal/mol) | reaction energy (kcal/mol) | kind |
|---|---|---|---|
| C[N+]1(C)CN=C([O-])CP1 | 13.8 ± 0.6 | -3.4 ± 0.6 | [4+2] cycloaddition |
| CN(C)/C=N\C(=O)CP | 25.4 ± 0.6 | -25.5 ± 0.6 | addition |
| CN(C)CN1PCC1=O | 27.8 ± 0.6 | -30.9 ± 0.6 | [2+2] cycloaddition |
| CN(C)C/N=C1/CPO1 | 43.5 ± 0.6 | -9.7 ± 0.6 | [2+2] cycloaddition |
| C=PC(=O)NCN(C)C | 47.6 ± 0.7 | -19.3 ± 0.6 | addition |
| [CH2-][N+]1(C)CN(PC)C1=O | 50.4 ± 0.6 | +35.1 ± 0.6 |  |